Substituent effects on [R]C1CO1 (ring opening), calculated (gas phase, no zero-point energy; closed-shell steps only; lowest routes found; machine-learned potential)

R = propargyl: C#CCC1CO1 → C#CC[CH-][O+]=C

| R | barrier (kJ/mol) | reaction energy (kJ/mol) |
|---|---|---|
| methoxymethyl | 248 ± 8 | 186 ± 1 |
| propargyl | 260 ± 8 | 189 ± 1 |
| isopropenyl | 236 ± 8 | 158 ± 1 |
| vinyl | 212 ± 8 | 157 ± 8 |
| fluoromethyl | 238 ± 2 | 186 ± 2 |